Calculated reaction energies (gas phase, no zero-point energy; products apart; closed-shell steps only; machine-learned potential, ±0.5 kcal/mol)

reaction, reaction energy (kcal/mol)
C/C=C/C(C)(O)C(C)(C)CC>>C/C=C/C(C)=O.CCC(C)C,5
C/C=C/C(C)(O)C(C)(C)CC>>C.C/C=C/C(=O)C(C)(C)CC,3
C=C/C=C(/N)OC#C/C=C\C>>C/C=C\C=C=O.C=CC=C=N,-7